Computed reactant, transition state and product (electronic energies, gas phase; ±1.4 kcal/mol)

NC1=C=NC(=O)C1 → C=C(N)C#N.[C-]#[O+] (retro-[4+1] cycloaddition)

Reactant (Å):
N -0.16 0.99 -1.55
C -0.25 0.17 -0.55
C -1.59 -0.29 -0.09
N -1.43 -0.71 1.15
C -0.07 -0.60 1.58
O 0.36 -0.74 2.69
C 0.82 -0.32 0.32
H -1.02 1.29 -1.98
H 0.72 1.34 -1.90
H 1.21 -1.28 -0.01
H 1.64 0.37 0.50

Transition state (Å), 13.2 kcal/mol above it:
N -0.17 1.24 -1.38
C -0.17 0.11 -0.64
C -1.37 -0.49 -0.17
N -1.53 -0.81 1.02
C -0.12 -0.47 1.81
O 0.21 -0.75 2.88
C 0.93 -0.39 0.07
H -1.06 1.60 -1.69
H 0.62 1.46 -1.95
H 1.04 -1.46 0.16
H 1.86 0.16 0.05

Product (Å), at -47.1 kcal/mol:
N -0.27 1.31 -1.32
C 0.01 0.10 -0.71
C -1.08 -0.45 0.05
N -1.98 -0.88 0.64
C 0.12 -0.06 3.22
O -0.28 -0.68 4.08
C 1.19 -0.53 -0.71
H -1.22 1.41 -1.63
H 0.39 1.57 -2.03
H 1.33 -1.43 -0.13
H 2.03 -0.14 -1.27

Changing bonds at start, saddle and product (Å; atoms numbered as listed): N4–C5 1.43, 1.66, 3.42; C5–C7 1.56, 2.04, 4.10


CN[C@]1(SC)CO[C@@H]1C → C/N=C1\COC1C.CS (loss of methanethiol)

Reactant (Å):
C -0.65 -1.40 -2.13
N -1.06 -0.88 -0.83
C -0.11 0.00 -0.22
S 0.05 1.54 -1.19
C 1.31 2.46 -0.29
C 1.22 -0.65 0.18
O 1.09 -0.18 1.54
C -0.28 0.24 1.31
C -1.27 -0.63 2.03
H -1.40 -2.11 -2.48
H 0.29 -1.94 -2.02
H -0.51 -0.63 -2.89
H -1.96 -0.42 -0.91
H 1.46 3.38 -0.85
H 2.25 1.91 -0.25
H 0.99 2.71 0.72
H 1.18 -1.74 0.13
H 2.13 -0.28 -0.30
H -0.40 1.29 1.58
H -2.29 -0.31 1.81
H -1.15 -1.67 1.75
H -1.11 -0.53 3.11

Transition state (Å), 46.6 kcal/mol above it:
C -0.48 -1.65 -2.25
N -0.55 -0.93 -0.99
C 0.48 -0.67 -0.26
S -0.54 1.86 -0.93
C -0.78 3.31 0.13
C 1.81 -1.35 -0.15
O 1.74 -1.16 1.28
C 0.63 -0.20 1.16
C -0.50 -0.42 2.11
H -1.42 -2.18 -2.40
H 0.34 -2.36 -2.22
H -0.33 -0.95 -3.07
H -1.29 -0.20 -0.87
H -0.43 4.22 -0.36
H -0.23 3.19 1.06
H -1.83 3.43 0.37
H 1.85 -2.40 -0.44
H 2.63 -0.79 -0.61
H 1.02 0.82 1.20
H -1.29 0.29 1.89
H -0.88 -1.44 2.03
H -0.15 -0.26 3.13

Product (Å), at 13.0 kcal/mol:
C -0.11 -1.25 -2.10
N -0.08 -0.57 -0.82
C 0.81 -0.92 -0.00
S -1.42 2.52 -1.95
C -2.08 3.38 -0.50
C 1.95 -1.92 0.10
O 2.19 -1.48 1.45
C 1.13 -0.47 1.40
C 0.07 -0.68 2.45
H -1.08 -1.73 -2.22
H 0.68 -1.99 -2.22
H -0.02 -0.51 -2.89
H -1.04 1.40 -1.30
H -2.42 4.36 -0.85
H -1.31 3.53 0.25
H -2.93 2.85 -0.08
H 1.66 -2.97 0.05
H 2.80 -1.73 -0.56
H 1.56 0.53 1.45
H -0.73 0.04 2.30
H -0.33 -1.68 2.39
H 0.49 -0.52 3.45

Changing bonds at start, saddle and product (Å; atoms numbered as listed): N2–H13 1.01, 1.04, 2.25; C3–S4 1.83, 2.80, 4.53; S4–H13 2.82, 2.20, 1.34